Addition: 15 computed examples (gas phase, electronic energies; relative to separate molecules; closed-shell steps only; from a machine-learned potential)

(barrier; kcal/mol)
CP(C)C.N#CCO>>C[PH](C)(C)OCC#N  23.7 ± 0.6
C=CC(=O)S.N=NC(O)NN>>CC(N/N=C(\O)NN)C(=O)S  27.7 ± 0.8
CS.N#CCC=O>>CSC(O)CC#N  32.2 ± 0.5
Br.N#CCc1ccco1>>N#CCC1=CCC(Br)O1  33.0 ± 0.6
CC(=O)OCC#N.CN>>CNC(C)(O)OCC#N  35.2 ± 0.6
C=CO.N#CCO>>CC(O)N=C=CO  40.8 ± 0.5
C1=CCC=C1.COCCC#N>>COCC=C=NC1CC=CC1  47.9 ± 0.8
C=COC.N#CCc1ccco1>>COCCN=C=Cc1ccco1  48.1 ± 0.8
CC(C)CC#N.S>>CC(C)CC(=N)S  48.2 ± 0.5
Cc1ccc(CC#N)cc1.NO>>Cc1ccc(CC(=N)NO)cc1  53.2 ± 0.8
C1=CCC=C1.N#CCCF>>N#CC[C@@H](F)[C@H]1C=CCC1  56.0 ± 0.7
CO.N#CCc1ccco1>>COC1(CC#N)CC=CO1  58.7 ± 0.7
N#CCCF.c1cc[nH]c1>>N=C(CCF)n1cccc1  60.9 ± 0.7
N#CCc1ccccc1.P>>N=C(P)Cc1ccccc1  64.3 ± 2.1
C=COC.CP(C)CC#N>>COC(C)CP(C)CC#N  77.7 ± 0.7